Computed activation energies (gas phase, no zero-point energy; machine-learned potential)

From CN(N=S)C1CCN1

| product | barrier (kcal/mol) |
|---|---|
| C/N=N\S.C1=NCC1 | 37.8 ± 0.6 |
| C=CN(C)N=S.C=N | 61.4 ± 2.1 |
| CN1NSN2CCC12 | 68.6 ± 0.6 |